Loss of formaldehyde, calculated barrier and reaction energy (electronic energies, gas phase; products apart; closed-shell steps only; from a machine-learned potential)

barrier, reaction energy in kcal/mol
C=C=C(C=C)OCO>>C=CC(=O)C=C.C=O  30.9 ± 0.4  -6.5 ± 0.3
O=NCCO>>C=NO.C=O  32.9 ± 0.4  5.9 ± 0.4
C=C(C)OCC(=C)SCO>>C=C(C)OCC(C)=S.C=O  33.3 ± 0.7  14.3 ± 0.7
COC(CC(=O)O)N=O>>C=O.O=C(O)C/C=N\O  47.3 ± 0.6  -4.0 ± 0.6
CC#CCC(N=O)OC>>C=O.CC#CC/C=N\O  47.4 ± 0.6  -3.6 ± 0.6
C=C=C(C=C)OCO>>C=C=C(O)C=C.C=O  50.8 ± 0.3  16.4 ± 0.3
CCC1(CNOC)CN=CO1>>C=O.CCC1(CN)CN=CO1  60.8 ± 2.1  -21.7 ± 0.8
COC(C=O)(NN)C(=O)O>>C=O.NNC(C=O)=C(O)O  77.3 ± 0.8  18.1 ± 0.7
CC(C)CBCCO>>C=O.CBCC(C)C  87.5 ± 0.6  16.5 ± 0.6
CC(CO)C(C)(C)S>>C=O.CCC(C)(C)S  92.5 ± 0.6  17.8 ± 0.6
NCC(CCCO)N=O>>C=O.CCC(CN)N=O  93.6 ± 0.6  16.6 ± 0.6
C=CB(C)[C@H]1C[C@@H](CO)O1>>C=CB(C)C1CCO1.C=O  97.6 ± 0.7  23.9 ± 0.7
COc1ccc(BCS)cc1>>C=O.c1ccc([BH-]2C[SH+]2)cc1  105.5 ± 0.8  14.2 ± 0.8
COC(=O)C(C)N=O>>C=O.CC([C]O)N=O  107.2 ± 0.6  87.3 ± 0.6
COC(=O)C(CF)N=O>>C=O.O=NC([C]O)CF  110.2 ± 0.7  87.7 ± 0.6